Calculated reactions (gas phase, no zero-point energy; reactants and products apart; closed-shell steps only; from a machine-learned potential)

C/C=C(C)/C(=C/N)C[CH:1]1[CH2:2][O:3]1 → C/C=C(C)/C(=C/N)C[CH2:1][CH:2]=[O:3] (rearrangement): broken C1-O3, C2-H4; formed C1-H4; barrier 61.1 ± 2.1 kcal/mol, reaction energy -22.0 ± 0.8 kcal/mol

C/C=C(C)/C(=C/N)C[CH:1]1[CH2:2][O:3]1 → C/C=C(C)/C(=C/N)C[C:1]([CH3:2])=[O:3] (rearrangement): broken C1-H4, C2-O3; formed C2-H4; barrier 63.0 ± 2.1 kcal/mol, reaction energy -30.2 ± 0.8 kcal/mol

C/C=C(C)/[C:1](=C/[NH2:2])CC1CO1 → C/C=C(\C)[C@H:1](C=[NH:2])C[C@@H]1CO1 ([1,3] hydrogen shift): broken N2-H3; formed C1-H3; barrier 71.2 ± 0.8 kcal/mol, reaction energy 3.6 ± 0.8 kcal/mol

CC(=C\[CH3:1])/C(CC1CO1)=[CH:2]/N → C/C(C=[CH2:1])=C(\CC1CO1)[CH2:2]N ([1,5] hydrogen shift): broken C1-H3; formed C2-H3; barrier 72.3 ± 0.8 kcal/mol, reaction energy 7.2 ± 0.8 kcal/mol

---

C[C@H]1C[CH2:4][C@@H:3]([CH2:2]N=[CH2:1])O1 → CC1C[CH:4]=[CH:3]O1.N([CH3:1])=[CH2:2] (fragmentation): broken C2-C3, C4-H5; formed C1-H5; barrier 58.2 ± 0.6 kcal/mol, reaction energy 24.6 ± 0.6 kcal/mol

C=N[CH2:1][C@@H:2]1CC[C@H](C)[O:3]1 → C=N/[CH:1]=[CH:2]/CCC(C)[OH:3] (rearrangement): broken C1-H4, C2-O3; formed O3-H4; barrier 66.4 ± 0.6 kcal/mol, reaction energy 9.2 ± 0.6 kcal/mol

C=NC[C@@H]1CC[C@H:1]([CH3:2])[O:3]1 → C=NCC(CC[CH:1]=[CH2:2])[OH:3] (rearrangement): broken C1-O3, C2-H4; formed O3-H4; barrier 67.3 ± 0.6 kcal/mol, reaction energy 12.3 ± 0.6 kcal/mol

C[C@H]1C[CH2:3][C@@H](C[N:2]=[CH2:1])O1 → C[C@H]1C[C@@H:3]2[C@@H](C[NH:2][CH2:1]2)O1 (rearrangement): broken C3-H4; formed C1-C3, N2-H4; barrier 94.8 ± 0.6 kcal/mol, reaction energy -14.2 ± 0.6 kcal/mol

---

C[C@@H](O)C[C@H:2](C#[C:1]C)[S:3][CH3:4] → CC(O)C[CH:2]=C=[CH:1]C.[S:3]=[CH2:4] (fragmentation): broken C2-S3, C4-H5; formed C1-H5; barrier 44.7 ± 0.7 kcal/mol, reaction energy 29.3 ± 0.7 kcal/mol

CC#C[C@@H](C[C@@H:1]([CH3:2])[OH:3])SC → CC#CC(C[CH:1]=[CH2:2])SC.[OH2:3] (loss of water): broken C1-O3, C2-H4; formed O3-H4; barrier 71.8 ± 0.7 kcal/mol, reaction energy 17.0 ± 0.7 kcal/mol

C[C@H](C[C@H]([C:2]#[C:1]C)[S:4]C)[OH:3] → CC1CC2[C-:2]([CH:1](C)[O:3]1)[S+:4]2C (rearrangement): broken O3-H5; formed C1-O3, C1-H5, C2-S4; barrier 77.4 ± 0.8 kcal/mol, reaction energy 32.5 ± 0.7 kcal/mol

CS[C@H](C[C@@H](C)[OH:3])[C:2]#[C:1]C → CS[C@@H]1C[C@@H](C)[O:3][C:1](C)=[CH:2]1 (rearrangement): broken O3-H4; formed C1-O3, C2-H4; barrier 80.5 ± 0.7 kcal/mol, reaction energy -29.6 ± 0.7 kcal/mol

CC#C[C@@H](C[C@@H:1]([CH3:2])[OH:3])SC → CC#CC(C[CH:1]=[O:3])SC.[CH4:2] (loss of methane): broken C1-C2, O3-H4; formed C2-H4; barrier 91.4 ± 0.7 kcal/mol, reaction energy 13.9 ± 0.7 kcal/mol

CC#C[C@H](SC)[CH2:1][C@@H:2](C)[OH:3] → CC#CC(SC)[CH3:1].C[CH:2]=[O:3] (loss of acetaldehyde): broken C1-C2, O3-H4; formed C1-H4; barrier 92.0 ± 0.7 kcal/mol, reaction energy 15.0 ± 0.7 kcal/mol

---

NC(CP)N1[CH2:1][S:2]1 → NC(CP)[N+](=[CH2:1])[S-:2] (ring opening): broken C1-S2; barrier 30.1 ± 0.5 kcal/mol, reaction energy -2.0 ± 0.5 kcal/mol

N[CH:1]([CH2:2]P)[N:3]1CS1 → C1S[NH:3]1.N/[CH:1]=[CH:2]\P (fragmentation): broken C1-N3, C2-H4; formed N3-H4; barrier 60.1 ± 0.5 kcal/mol, reaction energy 19.0 ± 0.5 kcal/mol

---

CO/C([O:3][N:2]=[CH2:1])=[N:4]/C(C)C → COC(=[O:3])[NH:4]C(C)C.[CH:1]#[N:2] (loss of hydrogen cyanide): broken C1-H5, N2-O3; formed N4-H5; barrier 27.0 ± 0.8 kcal/mol, reaction energy -54.1 ± 0.7 kcal/mol

C=NO/C(=[N:1]\C(C)C)[O:2][CH3:3] → C=NOC([N:1](C(C)C)[CH3:3])=[O:2] ([1,3] shift of a group): broken O2-C3; formed N1-C3; barrier 57.4 ± 0.7 kcal/mol, reaction energy -22.8 ± 0.7 kcal/mol

---

COC(=O)OC[C:1](=O)OC.C[S+](C)[CH2-:2] → COC(=O)OC[C:1]([O-])(OC)[CH2:2][S+](C)C (addition): formed C1-C2; barrier 10.7 ± 1.0 kcal/mol, reaction energy -3.7 ± 1.0 kcal/mol

---

C1[CH:2]2S[S:4][P:3]1[CH2:1]2 → C([CH:2]=S=[S:4])[P:3]=[CH2:1] (rearrangement): broken C1-C2, P3-S4; barrier 51.0 ± 0.4 kcal/mol, reaction energy 36.1 ± 0.4 kcal/mol

S1S[P:4]2[CH2:1][CH:2]1[CH2:3]2 → S(S[P:4]=[CH2:1])[CH:2]=[CH2:3] (rearrangement): broken C1-C2, C3-P4; barrier 59.7 ± 2.0 kcal/mol, reaction energy 22.1 ± 0.4 kcal/mol

C1[CH:1]2[CH2:2][P:3]1[S:4][S:5]2 → C([C:1]([CH3:2])=[S:5])[P:3]=[S:4] (rearrangement): broken C1-H6, C2-P3, S4-S5; formed C2-H6; barrier 71.5 ± 0.4 kcal/mol, reaction energy 9.8 ± 0.4 kcal/mol

---

N=[C:1]1[C@@](C[NH2:3])([C@H](N)F)[NH:2]1 → N=[C:1]1[C@@]([C@H](N)F)([NH2:2])C[NH:3]1 (rearrangement): broken C1-N2, N3-H4; formed C1-N3, N2-H4; barrier 56.5 ± 0.6 kcal/mol, reaction energy -23.8 ± 0.6 kcal/mol

NC[C@@:3]1([C@H:4](N)F)C(=[NH:1])[NH:2]1 → NC/[C:3](C([NH2:1])=[NH:2])=[C:4](/N)F (rearrangement): broken N2-C3, C4-H5; formed N1-H5; barrier 59.7 ± 2.2 kcal/mol, reaction energy -36.7 ± 0.6 kcal/mol

---

CCOC1(C)OC[N:1]=C1[NH:2]C → CCOC1(C)OC[NH:1]/C1=[N:2]/C ([1,3] hydrogen shift): broken N2-H3; formed N1-H3; barrier 61.1 ± 0.8 kcal/mol, reaction energy 11.5 ± 0.8 kcal/mol

CCOC1(C)OC[N:1]=C1[NH:2][CH3:3] → CCOC1(C)OC[N:1]([CH3:3])C1=[NH:2] ([1,3] shift of a group): broken N2-C3; formed N1-C3; barrier 85.8 ± 0.8 kcal/mol, reaction energy 5.6 ± 0.8 kcal/mol

CCO[C:1]1(C)OCN=[C:2]1[NH:3]C → CCO[CH:1](C)OCN=[C:2]=[N:3]C (rearrangement): broken C1-C2, N3-H4; formed C1-H4; barrier 102.6 ± 0.8 kcal/mol, reaction energy 27.0 ± 0.8 kcal/mol

---

CC1=C(O)[O:1][N:2]1C → C/C(C(O)=[O:1])=[N:2]\C (ring opening): broken O1-N2; barrier 14.7 ± 2.1 kcal/mol, reaction energy -76.5 ± 0.5 kcal/mol

CC1=C(O)[O:1][N:2]1C → C/C(C(O)=[O:1])=[N:2]/C (ring opening): broken O1-N2; barrier 18.9 ± 2.1 kcal/mol, reaction energy -71.1 ± 0.5 kcal/mol

---

C[C:1]1=[C:2](Br)CO1.N/[C:4](F)=C\C#[CH:3] → C[C@@:1]12OC[C@:2]1(Br)[CH:3]=C=C[C@:4]2(N)F ([4+2] cycloaddition): formed C1-C4, C2-C3; barrier 28.7 ± 0.8 kcal/mol, reaction energy -22.6 ± 0.9 kcal/mol

C[C:1]1=[C:2](Br)CO1.N/[C:4](F)=C\C#[CH:3] → C[C@@:1]12OC[C@:2]1(Br)[C@:4](N)(F)C=C=[CH:3]2 ([4+2] cycloaddition): formed C1-C3, C2-C4; barrier 29.2 ± 0.8 kcal/mol, reaction energy -22.8 ± 0.9 kcal/mol

C#C/[CH:3]=C(/F)[NH2:4].C[C:1]1=[C:2](Br)CO1 → C#C[C@@H:3](C(F)=[NH:4])[C@:2]1(Br)CO[C@H:1]1C (addition): broken N4-H5; formed C1-H5, C2-C3; barrier 40.1 ± 0.8 kcal/mol, reaction energy -28.6 ± 0.8 kcal/mol

---

CN(/C=C/c1ccc([NH2:2])[cH:1]c1)CN → CN(/C=C/C1=C[CH2:1]C(=[NH:2])C=C1)CN (hydrogen shift): broken N2-H3; formed C1-H3; barrier 82.5 ± 0.9 kcal/mol, reaction energy 26.1 ± 0.9 kcal/mol